Isomers, calculated energies in kcal/mol (gas phase, no zero-point energy; best shapes found; machine-learned potential, ±0.6 kcal/mol)

| isomer | energy |
|---|---|
| C=C=C1C(=C)C1(C)SS | 0 |
| C=C1CC2C3(C)S(=S)C123 | 9 |
| C=C1CC2=C1C2(C)SS | 38 |

---

| isomer | energy |
|---|---|
| CN1CCCC1 | 0 |
| C=CN(C)CC | 12 |
| [CH2-]/[N+](C)=C\CC | 40 |
| C/C=[N+](/C)[CH-]C | 41 |

---

| isomer | energy |
|---|---|
| C=[N+]1NC(F)(ON)C[BH-]1C | 0 |
| CB1CNNC(F)(ON)C1 | 1 |
| C[B-]1=C[NH2+]NC(F)(ON)C1 | 28 |
| C[B-]1=CN[NH2+]C(F)(ON)C1 | 41 |

---

| isomer | energy |
|---|---|
| C1C2CP1SS2 | 0 |
| CC(=S)CP=S | 10 |
| C=CSSP=C | 22 |
| C=PCC=S=S | 36 |

---

| isomer | energy |
|---|---|
| COCC/N=C/C(C)C#N | 0 |
| C/N=C/C(C#N)CCOC | 1 |
| COCCN(C)/C=C/C#N | 2 |
| CNCCOC/C=C/C#N | 6 |
| COCCN(C)C=C=C=N | 39 |

---

| isomer | energy |
|---|---|
| CC1(S)OCCC1=O | 0 |
| CC(=S)C(=O)CCO | 8 |
| CC1SOCCC1=O | 9 |
| C=C(S)C(=O)CCO | 10 |
| CC(=S)/C(O)=C/CO | 11 |
| CC1=C(O)CCOS1 | 19 |
| CC(=S)C1(O)CCO1 | 22 |